Calculated reaction path (gas phase, electronic energies; ±0.6 kcal/mol)

C=[O+]C.CC(Cl)CN → C=O.C[NH2+]CC(C)Cl (substitution at carbon)

21
reactant, positions in Å
C -1.18 -1.52 2.30
C -0.73 -1.19 0.90
Cl -1.30 0.51 0.53
C 0.76 -1.28 0.71
N 1.16 -1.07 -0.69
H -0.71 -0.86 3.03
H -0.90 -2.55 2.53
H -2.26 -1.43 2.40
H -1.25 -1.80 0.16
H 1.07 -2.25 1.10
H 1.24 -0.52 1.33
H 2.17 -0.99 -0.74
H 0.94 -1.91 -1.22
C -0.70 1.17 -1.87
O -0.46 2.40 -1.82
C 0.87 2.84 -1.39
H -1.70 0.92 -2.21
H 0.08 0.42 -1.70
H 1.51 1.98 -1.27
H 0.72 3.36 -0.45
H 1.22 3.52 -2.16

21
transition state, 14 kcal/mol above the reactant
C -0.21 -2.21 2.17
C -0.08 -1.36 0.93
Cl -1.40 -0.12 0.94
C 1.28 -0.68 0.84
N 1.56 -0.11 -0.49
H -0.02 -1.62 3.06
H 0.52 -3.02 2.12
H -1.20 -2.64 2.23
H -0.26 -1.95 0.03
H 2.03 -1.42 1.11
H 1.32 0.12 1.58
H 2.46 0.35 -0.46
H 1.66 -0.86 -1.16
C -2.07 2.46 -1.96
O -0.88 2.60 -2.15
C 0.21 1.39 -1.42
H -2.76 3.20 -2.37
H -2.46 1.62 -1.38
H -0.48 0.57 -1.45
H 0.34 1.93 -0.50
H 0.97 1.49 -2.19

21
product, -26 kcal/mol relative to the reactant
C 0.24 -2.93 2.23
C 0.11 -2.30 0.87
Cl -1.62 -1.95 0.51
C 0.87 -0.99 0.75
N 0.59 -0.34 -0.59
H -0.16 -2.29 3.01
H 1.29 -3.15 2.44
H -0.30 -3.87 2.24
H 0.43 -2.99 0.10
H 1.94 -1.16 0.82
H 0.58 -0.28 1.52
H 1.36 -0.53 -1.23
H -0.26 -0.79 -0.94
C -1.42 4.47 -2.58
O -0.87 3.44 -2.24
C 0.33 1.12 -0.51
H -0.85 5.40 -2.72
H -2.50 4.51 -2.75
H -0.51 1.25 0.17
H 1.21 1.63 -0.12
H 0.07 1.50 -1.49

Changing bonds at start, saddle and product (Å; atoms numbered as listed): O15–C16 1.46, 1.78, 3.14; N5–C16 3.99, 2.22, 1.49


F[C@]1(Cl)C=C[C@@H](Cl)C1 → FC1=C[C@@H](Cl)[C@@H](Cl)C1 ([1,3] shift of a group)

13
reactant, positions in Å
F 1.58 -1.01 -1.47
C 0.56 -0.20 -1.06
Cl -0.13 0.53 -2.53
C 1.05 0.87 -0.14
C 0.33 0.90 0.99
C -0.75 -0.14 0.99
Cl -2.35 0.67 0.92
C -0.47 -0.99 -0.25
H 1.86 1.52 -0.41
H 0.46 1.60 1.80
H -0.78 -0.72 1.91
H -1.37 -1.21 -0.81
H 0.01 -1.92 0.05

13
transition state, 51 kcal/mol above the reactant
F 1.56 -1.15 -1.62
C 0.86 -0.52 -0.73
Cl -0.70 1.43 -1.89
C 1.30 0.60 -0.05
C 0.23 1.00 0.71
C -0.75 -0.11 0.90
Cl -2.44 0.39 0.96
C -0.40 -1.10 -0.22
H 2.17 1.18 -0.30
H 0.13 1.95 1.21
H -0.55 -0.56 1.88
H -1.16 -1.09 -1.00
H -0.24 -2.12 0.13

13
product, 3 kcal/mol relative to the reactant
F 1.80 -1.52 -1.27
C 0.97 -0.70 -0.64
Cl -0.80 2.21 -0.87
C 1.25 0.56 -0.28
C 0.03 1.16 0.34
C -0.78 -0.08 0.73
Cl -2.52 0.17 0.91
C -0.41 -1.15 -0.30
H 2.17 1.09 -0.47
H 0.22 1.81 1.19
H -0.42 -0.39 1.71
H -1.06 -1.10 -1.18
H -0.45 -2.15 0.11

Changing bonds at start, saddle and product (Å; atoms numbered as listed): C2–Cl3 1.79, 2.76, 3.41; Cl3–C5 3.57, 2.79, 1.80


C=CCC(Cl)COC(F)(F)F → C=CCC(CCl)OC(F)(F)F

19
reactant, positions in Å
C 0.45 -0.41 1.32
C -0.83 -0.87 0.66
Cl -1.90 -1.39 2.00
O 1.44 -0.23 0.29
C 2.57 0.37 0.69
F 3.41 0.39 -0.33
F 3.15 -0.27 1.71
F 2.36 1.63 1.09
C -1.56 0.19 -0.16
C -0.86 0.57 -1.44
C -1.34 0.27 -2.64
H 0.81 -1.17 2.02
H 0.29 0.53 1.85
H -0.63 -1.76 0.06
H -1.71 1.07 0.47
H -2.54 -0.21 -0.40
H 0.07 1.11 -1.35
H -0.82 0.56 -3.54
H -2.27 -0.27 -2.76

19
transition state, 58 kcal/mol above the reactant
C 0.04 -0.92 1.77
C -0.54 -0.88 0.48
Cl -1.97 -1.47 2.06
O 1.56 -0.60 0.44
C 2.19 0.52 0.57
F 2.84 0.91 -0.54
F 3.11 0.50 1.56
F 1.36 1.58 0.89
C -1.14 0.32 -0.18
C -0.53 0.55 -1.54
C -1.22 0.38 -2.66
H 0.52 -1.81 2.12
H 0.12 -0.01 2.35
H -0.50 -1.79 -0.10
H -1.02 1.19 0.47
H -2.20 0.13 -0.30
H 0.50 0.87 -1.57
H -0.77 0.55 -3.63
H -2.26 0.06 -2.65

19
product, 2 kcal/mol relative to the reactant
C -0.13 -0.86 1.83
C 0.04 -0.66 0.33
Cl -1.74 -1.55 2.15
O 1.43 -0.43 -0.01
C 2.16 0.48 0.65
F 3.27 0.70 -0.04
F 2.52 0.06 1.87
F 1.53 1.65 0.82
C -0.88 0.40 -0.25
C -0.67 0.58 -1.72
C -1.57 0.24 -2.64
H 0.60 -1.57 2.21
H -0.06 0.07 2.38
H -0.15 -1.61 -0.16
H -0.74 1.34 0.28
H -1.90 0.06 -0.07
H 0.27 1.01 -2.04
H -1.38 0.39 -3.70
H -2.52 -0.19 -2.36

Bond lengths, start to saddle to product (Å; atoms in order): C1–O4 1.44, 2.05, 2.46; C2–Cl3 1.79, 2.21, 2.70; C1–Cl3 2.63, 2.10, 1.78; C2–O4 2.38, 2.12, 1.45